Isomers by computed energy, kJ/mol (gas phase, no zero-point energy; best shapes found)

| isomer | energy |
|---|---|
| CO[C@H]1C=CN[C@@H](F)P1O | 0 |
| COC(/C=C\N=C\F)PO | 83 ± 3 |
| CO[C@H]1CC=[NH+][C@@H](F)P1[O-] | 129 ± 3 |

| isomer | energy |
|---|---|
| C=C1C(=O)COC1=O | 0 |
| C=C=C1COC(=O)O1 | 106 ± 1 |
| C=C=C(C=O)OC=O | 161 ± 1 |

| isomer | energy |
|---|---|
| CC(O)(Cl)CCC=N | 0 |
| CC(=O)CCCNCl | 96 ± 2 |
| CC1(Cl)CCCNO1 | 109 ± 2 |
| C=NOC(C)(Cl)CC | 151 ± 2 |
| CC1(Cl)CCC[NH+]1[O-] | 179 ± 2 |
| C=CCC(C)(Cl)ON | 184 ± 2 |
| C/C(Cl)=C/CCNO | 184 ± 2 |

| isomer | energy |
|---|---|
| C#C/C=C(/N)CC=O | 0 |
| C#C/C=C(N)\C=C\O | 23 ± 2 |
| NC1=CC(O)C=C=C1 | 96 ± 2 |
| NC1=CC#CC(O)C1 | 135 ± 2 |
| NC1=CC2=C[C@H](O)[C@@H]12 | 180 ± 2 |